Calculated reactions (gas phase, no zero-point energy; relative to separate molecules; closed-shell steps only; from a machine-learned potential)

Start: C#CCC/C(OC(C)=O)=[O+]/C

| product | barrier (kJ/mol) |
|---|---|
| C=C1CC/C(=[O+]/C)OC(=C)O1 | 211 ± 2 |
| C#CCC/C(OC(=C)O)=[O+]/C | 348 ± 2 |

Start: CC1(N)CC(Cl)=N1

| product | barrier (kJ/mol) |
|---|---|
| C=C(Cl)/N=C(\C)N | 109 ± 2 |
| C/C(N)=C\C#N.Cl | 128 ± 2 |
| CC(=N)CC#N.Cl | 128 ± 2 |
| CC1=NC(N)(Cl)C1 | 314 ± 2 |

Start: CC/N=C(\C)C1=NC1C

| product | barrier (kJ/mol) |
|---|---|
| C=CC(=N)/C(C)=N/CC | 220 ± 9 |
| C/C=N\[C]/C(C)=N/CC | 225 ± 3 |

Start: CC(=C=S)[C@@](F)(CBr)[C@@H]1CO1

| product | barrier (kJ/mol) |
|---|---|
| CC(=O)C(F)(CBr)C(C)=C=S | 254 ± 9 |

Start: C#C/C(=C/N)C(=O)NN

| product | barrier (kJ/mol) |
|---|---|
| C#CC(C=N)C(=O)NN | 294 ± 3 |

Start: C1=N[C@@H]2CO[C@@H]2N1

| product | barrier (kJ/mol) |
|---|---|
| C=C/N=C\NC=O | 154 ± 2 |
| C=O.c1c[nH]cn1 | 181 ± 2 |
| OCC1C=NC=N1 | 226 ± 2 |

Start: C[C@@]1(O)OC[C@@]1(N)O

| product | barrier (kJ/mol) |
|---|---|
| CC(=O)C(N)(O)CO | 167 ± 2 |

Start: C=C1NS1.Cc1cncs1

| product | barrier (kJ/mol) |
|---|---|
| C[C@@]12C=N[C@@H](C[C@@]13NS3)S2 | 124 ± 3 |
| C[C@@H]1SC=N[C@H]1CC1=NS1 | 140 ± 3 |
| CC1(CC2=NS2)CN=CS1 | 162 ± 3 |
| C=C1SC=N[C@@H]1[C@]1(C)NS1 | 163 ± 3 |
| C=C1SC=N[C@@H]1C[C@@H]1NS1 | 177 ± 3 |